Loss of acetone: 4 computed examples (gas phase, no zero-point energy; reactants and products apart; closed-shell steps only)

(reaction energy, barrier; eV)
- C=C(C)ONS.O=CC(O)Cl → CC(C)=O.N=S.O=CC(O)Cl: -0.67 ± 0.09, 1.00 ± 0.03
- C=C(C)O[C@](C)(O)[C@@H]([SiH3])N=N → CC(=O)C([SiH3])N=N.CC(C)=O: -0.36 ± 0.03, 1.26 ± 0.03
- C=C(C)OC(O)(F)N=O → CC(C)=O.O=NC(=O)F: +0.08 ± 0.03, 1.38 ± 0.03
- C[C@H]1CO[C@@H](CF)O1 → CC(C)=O.O=CCF: +0.30 ± 0.02, 3.53 ± 0.02